Computed reactions and their energies (gas phase, electronic energies; relative to separate molecules; closed-shell steps only; machine-learned potential, ±0.04 eV)

# CC(F)=C=S.COC(C)(O)O
  COC(C)(O)OS/C=C(\C)F   reaction energy -0.77 eV  (addition)
  CC(O)(O)OC(=S)C(C)(C)F   reaction energy -2.37 eV


# CN(C)C(=O)Cc1ccc(Cl)cc1
  C[NH+](C)/C([O-])=C/c1ccc(Cl)cc1   reaction energy 1.32 eV  ([1,3] hydrogen shift)


# CC#CCS(=O)(=O)Cl.Nc1ccccc1
  CC1=C(CS(=O)(=O)Cl)[C@H]2C=C[C@@H]1C=C2N   reaction energy -0.48 eV  ([4+2] cycloaddition)
  CC#CC=S(=O)(Cl)OC1CC=CC=C1N   reaction energy 2.41 eV  (addition)